Calculated reactions, lowest barriers found (gas phase, no zero-point energy; relative to separate molecules; products apart, ions in contact; closed-shell steps only; from a machine-learned potential)

product, barrier, reaction energy (kcal/mol)

**C=C(CC)SC1(F)CCSN1**
CCC(C)=S.FC1=NSCC1	32.2 ± 0.8	7.7 ± 0.8
C=C(CC)SC1=NSCC1.F	39.6 ± 0.8	1.3 ± 0.8
C=C(CC)SC1=CCSN1.F	39.8 ± 0.8	13.6 ± 0.8
CCC(C)=S.FC1=CCSN1	53.3 ± 0.8	22.7 ± 0.8
C#CCC.FC1(S)CCSN1	84.2 ± 0.8	37.1 ± 0.8
C=C=CC.FC1(S)CCSN1	84.3 ± 0.8	36.5 ± 0.8
C=C(CC)S/C(F)=N\SCC	105.0 ± 0.8	7.7 ± 0.8

**C1=COC=CN=1.C=NC(C)(O)Br**
C/C(O)=N/CC1=COC(Br)C=N1	-0.8 ± 0.8	-83.1 ± 0.8
C[C@@](O)(Br)N1CC2=NC=CO[C@H]21	2.0 ± 0.9	-59.9 ± 0.9
C=NC(C)=O.[Br-].c1c[o+]ccn1	9.2 ± 0.8	-16.4 ± 2.2

**O=C1CNCO1**
C=NCC(=O)O	35.5 ± 0.4	5.7 ± 0.4
C=N.O=C1CO1	58.4 ± 0.4	55.7 ± 0.4
O=CCNC=O	80.2 ± 0.4	1.9 ± 0.4
OC1=CNCO1	80.8 ± 0.4	26.9 ± 0.4
O=C=CNCO	86.1 ± 0.4	34.0 ± 0.4

**N=C=CC(=O)Cl.N[C@@H]1S[C@H]1P**
Cl.N=C=CC(=O)N[C@@H]1S[C@H]1P	21.9 ± 0.8	-8.2 ± 0.8

**NP1CC1F**
C=CP=N.F	40.0 ± 0.4	8.4 ± 0.3
C=C(F)PN	53.4 ± 0.4	-1.5 ± 0.3
F.NP1=CC=1	67.0 ± 0.3	18.2 ± 0.4

**C=C1CC(=C)[C@@H](C)N[C@H]1S**
C=C1CC(=C)[C@@H](C)[NH2+][C@H]1[S-]	30.4 ± 0.7	16.7 ± 0.7
C=CCC(=C)C(C)NC=S	70.7 ± 0.7	2.1 ± 0.7
C=C1C[C@]2(C)[C@@H](C)N2[C@H]1S	80.2 ± 0.7	6.3 ± 0.7

**N#CC1(F)C=N1.NCC(O)O**
N=C(NCC(O)O)C1(F)C=N1	47.3 ± 0.8	-22.0 ± 0.8

**O=CC1C=[O+][BH2-]C1**
BO[C@@H]1C[C@H]1C=O	31.9 ± 0.5	-7.2 ± 0.5
BO/C=C(\C)C=O	52.5 ± 0.5	-17.0 ± 0.5
[O+]#CC1C[BH2-]OC1	52.7 ± 0.5	25.4 ± 0.5
[OH+]=CC1=CO[BH2-]C1	53.8 ± 0.5	-5.8 ± 0.5
BCCC=O.[C-]#[O+]	82.1 ± 0.5	11.9 ± 0.5

**CC/N=C1\BCNC1(N)F**
CC/N=C1\BCNC1=N.F	22.5 ± 0.7	7.2 ± 0.7
CC[NH+]=C=[BH-]CNC(=N)F	51.3 ± 0.7	17.1 ± 0.7
CC/N=C1\[BH-]2C[NH2+]C1(F)N2	55.1 ± 0.8	18.6 ± 0.7
CC/N=C1\BCN=C1N.F	55.7 ± 0.7	3.8 ± 0.7
C/C=N/C1=[BH-]CNC1([NH3+])F	65.1 ± 0.8	15.3 ± 0.7

**CP1CNC(P)=CC1(C)C**
CP1CNC(=P)CC1(C)C	55.0 ± 0.7	-4.2 ± 0.7
CP1C[NH2+]C(=P)[CH-]C1(C)C	56.3 ± 0.7	40.5 ± 0.7
C=N/C(P)=C\C(C)(C)PC	74.9 ± 2.1	24.8 ± 0.7
C.CC1=CC(P)=NCP1C	77.8 ± 0.7	13.6 ± 0.7

**CC1CC=NNC1=O**
CC1CC=NN=C1O	48.5 ± 0.6	15.9 ± 0.6
CC1C=C[N-][NH2+]C1=O	59.6 ± 0.6	52.0 ± 0.6
CC1=C([O-])[NH+]=NCC1	64.7 ± 0.6	45.9 ± 2.1
CC1CC=[NH+]N=C1[O-]	72.2 ± 0.6	23.3 ± 0.6
CC1=C(O)NN=CC1	72.6 ± 0.6	20.5 ± 0.6
C=CN=N.CC=C=O	87.8 ± 0.6	65.6 ± 0.6

**CC1(S)CO1.CONC#CCl**
CON=C=C(Cl)[SH+][C-](C)CO	28.7 ± 0.8	2.3 ± 0.8
C=C(Cl)[C]NOC.CC(=O)S	38.9 ± 0.8	-29.9 ± 0.8